Loss of hydrogen chloride, calculated reaction energy and barrier (gas phase, no zero-point energy; products apart; closed-shell steps only)

reaction energy, barrier in kcal/mol
- BCC/C(=C/O)CCl → BCCC(=C)C=O.Cl: +9.4 ± 0.6, 26.1 ± 0.6
- CNOC(C)(C)Cl → C=C(C)ONC.Cl: +21.2 ± 0.5, 28.8 ± 0.5
- CC1(Cl)C=CCCC1=O → CC1=CC=CCC1=O.Cl: +9.4 ± 0.6, 35.7 ± 0.6
- CC(Cl)(C#CO)C(C)(C)C=N → CC(=C=C=O)C(C)(C)C=N.Cl: -2.8 ± 0.8, 36.7 ± 0.8
- C=C(C)C(C)(Cl)COC → C=C(C)/C(C)=C\OC.Cl: +15.0 ± 0.7, 49.9 ± 0.6
- CC1=C[C@](C)(O)C[C@H](Cl)C1 → CC1=CC(C)(O)CC=C1.Cl: +17.7 ± 0.7, 50.4 ± 0.7
- C=C(Cl)C(C)CCO → C=C1OCCC1C.Cl: +3.0 ± 0.6, 50.4 ± 0.6
- C=C(Cl)N(N)C(Br)CC(C)C → C#CN(N)C(Br)CC(C)C.Cl: +36.4 ± 0.8, 53.1 ± 0.8
- C[C@H]1C[C@@H](C)[C@@]1(C)Cl → C=C1[C@@H](C)C[C@H]1C.Cl: +23.1 ± 0.6, 54.9 ± 0.6
- CC(Cl)C#CCO → CC=C=C=CO.Cl: +19.1 ± 0.5, 55.1 ± 0.5
- CC(S)C(Cl)(Cl)C/C=C/CO → C/C(S)=C(/Cl)C/C=C/CO.Cl: +14.3 ± 0.8, 55.2 ± 0.8
- ClCCPCl → Cl.ClP1CC1: +13.0 ± 0.4, 61.7 ± 0.4
- CC[C@H](C)[C@H](Cl)/C(Cl)=N/C → CC/C(C)=C/C(Cl)=N/C.Cl: +14.3 ± 0.7, 61.8 ± 0.7
- C=C1N[C@]1(Cl)[Si@@](C)(O)Cl → C=C1NC1(Cl)[Si](C)=O.Cl: +69.7 ± 0.6, 62.6 ± 0.6
- CCC(Cl)(Cl)OC(=O)F → C/C=C(/Cl)OC(=O)F.Cl: +16.2 ± 0.6, 62.7 ± 0.6
- ClPCC1CCC1 → Cl.P=CC1CCC1: +35.6 ± 0.5, 63.2 ± 0.5
- C=C(Cl)C(C)CCO → C#CC(C)CCO.Cl: +30.6 ± 0.6, 70.7 ± 0.6
- C=C(Cl)CC(C)C → C#CCC(C)C.Cl: +31.2 ± 0.5, 71.1 ± 0.5